Calculated reactions (gas phase, electronic energies; relative to separate molecules; closed-shell steps only; from a machine-learned potential)

Reactions of C#CCC#C

| product | barrier (kJ/mol) | kind |
|---|---|---|
| C#CC1C=C1 | 293 ± 1 |  |
| C#CC=C=C | 326 ± 8 | [1,3] shift of a group |

Reactions of CC1=CC1(O)CO

| product | barrier (kJ/mol) | kind |
|---|---|---|
| C=C(C)C(=O)CO | 157 ± 1 |  |
| C/C=C/C(=O)CO | 160 ± 1 |  |
| C=O.CC1=C(O)C1 | 200 ± 1 | loss of formaldehyde |
| CC1=CC12CO2.O | 207 ± 1 | loss of water |
| C[C@]12C[C@@]1(O)CO2 | 259 ± 1 |  |

Reactions of CC(F)(C=O)OC(=O)Br

| product | barrier (kJ/mol) | kind |
|---|---|---|
| C=C(F)C=O.O=C(O)Br | 197 ± 3 |  |
| CC(=O)C=O.O=C(F)Br | 245 ± 3 |  |
| C=C(C=O)OC(=O)Br.F | 279 ± 3 | loss of hydrogen fluoride |
| CC(F)=C=O.O=C(O)Br | 292 ± 3 |  |

Reactions of C/C=N\C=N\C.CCN(C)[SiH3]

| product | barrier (kJ/mol) | kind |
|---|---|---|
| C/C=N\CN(C)[SiH2]N(C)CC | 173 ± 3 | addition |
| CN/C=N\[C@H](C)[C@H](C)N(C)[SiH3] | 182 ± 3 | addition |
| C.C/C=N\C=N/[SiH2]N(C)CC | 346 ± 3 |  |

Reactions of CCN(C=S)COC

| product | barrier (kJ/mol) | kind |
|---|---|---|
| C=C.COC/N=C\S | 271 ± 2 | loss of ethylene |
| C=O.CCN(C)C=S | 324 ± 2 | loss of formaldehyde |
| C=C.COCNC=S | 357 ± 2 | loss of ethylene |
| C/C=N/COC.[CH]S | 405 ± 2 |  |

Reactions of C[C@H]1OC[C@H](C=N)O1

| product | barrier (kJ/mol) | kind |
|---|---|---|
| CC(=O)OC/C=C\N | 234 ± 2 |  |